Lowest calculated barriers found (electronic energies, gas phase; relative to separate molecules; closed-shell steps only; from a machine-learned potential, ±0.7 kcal/mol)

**C=C=CN.CC(N)(F)NN**

| product | reaction energy (kcal/mol) | barrier (kcal/mol) |
|---|---|---|
| C=C[C@@H](N)N[C@](C)(F)NN | -27.6 | 51.2 |